Calculated reactions, lowest barriers found (gas phase, electronic energies; products apart; closed-shell steps only; from a machine-learned potential)

reactant: C=NC(=O)C(C=O)(CC)SN
product: C=N/C(O)=C(\CC)SNC=O
barrier: 38.0 ± 0.8 kcal/mol
reaction energy: -5.9 ± 0.8 kcal/mol

reactant: C=NC(=O)C(C=O)(CC)SN
product: CCC(=C=O)SN.CN=C=O
barrier: 48.8 ± 0.8 kcal/mol
reaction energy: 6.9 ± 0.8 kcal/mol

reactant: C=NC(=O)C(C=O)(CC)SN
product: NSC1(C=O)CCCN=C1O
barrier: 80.5 ± 0.8 kcal/mol
reaction energy: -16.0 ± 0.8 kcal/mol

reactant: CC/N=C(/CO)N(N)PO
product: CC/N=C(CO)\N=P/O.N
barrier: 51.6 ± 0.7 kcal/mol
reaction energy: -23.9 ± 0.7 kcal/mol

reactant: CC/N=C(/CO)N(N)PO
product: C=O.CC/N=C\N(N)PO
barrier: 93.6 ± 0.7 kcal/mol
reaction energy: 23.9 ± 0.7 kcal/mol

reactant: O[C@@H]1C[C@@](O)(F)S1
product: O=C(F)CC(O)S
barrier: 34.2 ± 0.5 kcal/mol
reaction energy: -16.1 ± 0.5 kcal/mol

reactant: O[C@@H]1C[C@@](O)(F)S1
product: O=CCC(O)(F)S
barrier: 39.1 ± 0.5 kcal/mol
reaction energy: -4.7 ± 0.5 kcal/mol

reactant: O[C@@H]1C[C@@](O)(F)S1
product: CC(O)SC(=O)F
barrier: 79.0 ± 2.1 kcal/mol
reaction energy: -18.4 ± 0.5 kcal/mol

reactant: CNO[C@@](Br)(CCl)[C@H](C)O
product: Br.CNO/C(=C\Cl)C(C)O
barrier: 32.6 ± 0.7 kcal/mol
reaction energy: 23.5 ± 0.7 kcal/mol

reactant: CNO[C@@](Br)(CCl)[C@H](C)O
product: Br.CNO/C(CCl)=C(\C)O
barrier: 35.6 ± 0.7 kcal/mol
reaction energy: 20.4 ± 0.7 kcal/mol

reactant: CNO[C@@](Br)(CCl)[C@H](C)O
product: C=N.C[C@H](O)[C@](O)(Br)CCl
barrier: 54.4 ± 0.7 kcal/mol
reaction energy: -17.3 ± 0.7 kcal/mol

reactant: CNO[C@@](Br)(CCl)[C@H](C)O
product: C=CC(Br)(CCl)ONC.O
barrier: 75.5 ± 0.7 kcal/mol
reaction energy: 20.1 ± 0.7 kcal/mol

reactant: C[C@@H](N)[C@H]1C(=C=O)[C@@H]1C
product: CC(=[NH2+])[C@H]1/C(=C/[O-])[C@@H]1C
barrier: 58.8 ± 0.7 kcal/mol
reaction energy: 27.3 ± 0.6 kcal/mol

reactant: C[C@@H](N)[C@H]1C(=C=O)[C@@H]1C
product: C/C(N)=C/C(C)C=C=O
barrier: 63.1 ± 0.6 kcal/mol
reaction energy: -18.2 ± 0.6 kcal/mol

reactant: C[C@@H](N)[C@H]1C(=C=O)[C@@H]1C
product: C[C@H]1[C@H]2C(=O)N[C@H](C)[C@H]12
barrier: 86.4 ± 0.7 kcal/mol
reaction energy: 15.2 ± 0.7 kcal/mol

reactant: CCCC(C)(C)CN=S
product: CCC1[NH+]([S-])CC1(C)C
barrier: 35.1 ± 2.1 kcal/mol
reaction energy: 0.1 ± 2.1 kcal/mol

reactant: CCCC(C)(C)CN=S
product: C=NS.CCC=C(C)C
barrier: 39.4 ± 2.1 kcal/mol
reaction energy: 9.9 ± 2.1 kcal/mol

reactant: CCCC(C)(C)CN=S
product: CCCC(C)(C)/C=N/S
barrier: 51.0 ± 2.1 kcal/mol
reaction energy: -17.6 ± 2.1 kcal/mol

reactant: CCCC(C)(C)CN=S
product: CSN1CCC(C)(C)C1
barrier: 82.3 ± 2.1 kcal/mol
reaction energy: -21.8 ± 2.1 kcal/mol